Calculated reaction energies (gas phase, no zero-point energy; products apart; closed-shell steps only)

N#CC(F)=C=CO

| product | reaction energy (kcal/mol) |
|---|---|
| F.N#CC#CC=O | 2.8 ± 0.5 |
| [NH+]#CC(F)=C=C[O-] | 41.2 ± 0.5 |
| N#C/C(F)=C\C=O | -24.1 ± 0.5 |
| N#C/C(F)=C\[C]O | 29.1 ± 0.5 |
| C#CC(O)(F)C#N | 2.1 ± 0.5 |
| N=C=C(F)C#CO | 34.8 ± 0.5 |


CCC1[BH2-][O+](C)CC1

| product | reaction energy (kcal/mol) |
|---|---|
| CCC(BOC)CC | -37.7 ± 0.6 |


C=COPC(C)C(=N)CC

| product | reaction energy (kcal/mol) |
|---|---|
| C/C=[O+]/[P-]C(C)C(=N)CC | 31.6 ± 2.1 |
| CCC(=N)[C@@H]1C[C@H](C)OP1 | -22.5 ± 0.7 |
| C=COPCC.CCC#N | 5.8 ± 0.7 |
| C=COPC(C)C#N.CC | 6.8 ± 0.7 |


C/N=C(N)\C=C(/C)PCNC

| product | reaction energy (kcal/mol) |
|---|---|
| CNCP/C(C)=C/C(=N)NC | -1.4 ± 0.8 |


CC/C(C)=C(\C)O

| product | reaction energy (kcal/mol) |
|---|---|
| CCC(C)C(C)=O | -11.2 ± 0.3 |
| C=C(CC)C(C)=O.[H][H] | 22.8 ± 0.3 |
| C.C=C(C)C(=C)O | 17.4 ± 0.3 |
| C=C=C(C)CC.O | 27.6 ± 0.3 |
| C.CCC(C)=C=O | 15.6 ± 0.3 |


O=C=C1CC1(S)C(=O)N=S

| product | reaction energy (kcal/mol) |
|---|---|
| [O-]C1=C2CC2(S)C(=[N+]=S)O1 | 8.3 ± 2.1 |
| O=C=CCC(=S)C(=O)N=S | -16.9 ± 2.1 |


C=C(O)C1(N)NCO1

| product | reaction energy (kcal/mol) |
|---|---|
| C=C(O)C(=N)N.C=O | -2.2 ± 0.6 |
| C=C(O)C(N)=O.C=N | -12.1 ± 0.6 |
| C=C(O)C(=N)OCN | -13.3 ± 0.6 |


C=N[Si]1(N=O)C=CNCN1

| product | reaction energy (kcal/mol) |
|---|---|
| C=N[Si]1(N=O)C=C[N-]C[NH2+]1 | 30.7 ± 2.1 |
| C=N[Si](/C=C\N)(N=C)N=O | 16.3 ± 2.1 |
| C#N.O=N[SiH]1C=CNCN1 | 25.5 ± 2.1 |
| C=N[Si](CC=N)(N=C)N=O | 20.3 ± 2.1 |